Computed reactions, easiest found (gas phase, electronic energies)

product, barrier, reaction energy (kJ/mol)

# CN[C@]12[C]NC[C@H]1O2
CNC#CNCC=O	143 ± 2	-32 ± 2
CN[C@]12C=NC[C@H]1O2	189 ± 2	-130 ± 2
C/N=C1/C=[NH+]CC1[O-]	204 ± 2	1 ± 2
CNC1=[C-][NH+]=CC1O	212 ± 2	48 ± 2
CNC1=C=NCC1O	257 ± 2	36 ± 2
C[C@@]12NC[C@@H](O1)C2=N	322 ± 3	-120 ± 2
C/N=C1/[C]NCCO1	365 ± 2	-42 ± 2
CN1[C]NCCC1=O	417 ± 9	-216 ± 2